Lowest calculated barriers found (gas phase, electronic energies; reactants and products apart; closed-shell steps only; from a machine-learned potential)

Reactions of CC(OS(C)(=O)=O)c1ccccc1.NO
  CC(OS(C)(=O)(O)NO)c1ccccc1   barrier 51.6 ± 1.1 kcal/mol, reaction energy 41.2 ± 1.1 kcal/mol


Reactions of CC(=O)N1CC1(C)O
  CC(=O)C/N=C(/C)O   barrier 7.8 ± 0.6 kcal/mol, reaction energy -15.2 ± 0.6 kcal/mol


Reactions of CCC(Cl)(Cl)C=S
  C/C=C(\Cl)C=S.Cl   barrier 52.6 ± 0.5 kcal/mol, reaction energy 10.0 ± 0.5 kcal/mol
  C=C.SC=C(Cl)Cl   barrier 52.9 ± 0.5 kcal/mol, reaction energy 28.6 ± 0.5 kcal/mol
  C=CC(Cl)(Cl)CS   barrier 61.0 ± 0.5 kcal/mol, reaction energy 2.3 ± 0.5 kcal/mol
  CCC(Cl)=C=S.Cl   barrier 64.9 ± 0.5 kcal/mol, reaction energy 18.8 ± 0.5 kcal/mol
  C[C@H](Cl)[C@H](Cl)C=S   barrier 74.7 ± 0.5 kcal/mol, reaction energy -2.5 ± 0.5 kcal/mol
  CC(Cl)(C=S)CCl   barrier 77.1 ± 0.5 kcal/mol, reaction energy -3.1 ± 0.5 kcal/mol


Reactions of CNC#CC#CNC
  CNC1=C=C=C1NC   barrier 69.3 ± 0.6 kcal/mol, reaction energy 45.5 ± 0.6 kcal/mol
  C/N=C\C#C[C]NC   barrier 69.9 ± 0.6 kcal/mol, reaction energy 6.2 ± 0.6 kcal/mol
  CN=C=C=C[C]NC   barrier 91.2 ± 0.6 kcal/mol, reaction energy 14.4 ± 0.6 kcal/mol


Reactions of NCN=C=O.S=c1[nH][nH]scno1
  NC/N=C(/O)Sc1n[nH]scno1   barrier 23.2 ± 0.9 kcal/mol, reaction energy 10.1 ± 0.9 kcal/mol
  NCN=C=O.Sc1n[nH]scno1   barrier 37.2 ± 0.9 kcal/mol, reaction energy 9.2 ± 0.9 kcal/mol
  NCNC(=O)n1[nH]c(=S)oncs1   barrier 38.8 ± 0.9 kcal/mol, reaction energy -21.2 ± 0.9 kcal/mol
  N/C=N\C(=O)SC1NNSC=NO1   barrier 40.0 ± 0.9 kcal/mol, reaction energy -14.4 ± 0.9 kcal/mol
  N/C=N\C(=O)C1NOC(=S)NNS1   barrier 47.2 ± 0.9 kcal/mol, reaction energy -23.9 ± 0.9 kcal/mol


Reactions of C=N/N=C(/CC)CC(C)(C)F
  C=N/N=C(/CC)CC(=C)C.F   barrier 57.4 ± 0.8 kcal/mol, reaction energy 17.7 ± 0.8 kcal/mol
  CCC(=C/C(C)(C)F)/N=N\C   barrier 59.2 ± 0.8 kcal/mol, reaction energy 18.9 ± 0.8 kcal/mol
  C=NN/C(=C/C)CC(C)(C)F   barrier 64.7 ± 0.8 kcal/mol, reaction energy 8.1 ± 0.8 kcal/mol
  C/C=C(CC(C)(C)F)\N=N\C   barrier 102.0 ± 0.8 kcal/mol, reaction energy 5.6 ± 0.8 kcal/mol
  CCC1=C(C(C)(C)F)CN=N1.[H][H]   barrier 105.8 ± 2.1 kcal/mol, reaction energy 20.6 ± 0.8 kcal/mol


Reactions of CC(S)=C(O)O.NC1CCNS1
  C[C@]1(S)SNCC[C@H](N)C1(O)O   barrier 61.8 ± 0.8 kcal/mol, reaction energy -21.4 ± 0.8 kcal/mol


Reactions of C#CCCCOS(C)(=O)=O.C#[N+][O-]
  CS(=O)(=O)OCCCc1ccno1   barrier 12.1 ± 0.9 kcal/mol, reaction energy -82.8 ± 0.9 kcal/mol
  C#CCCCO/N=C\OS(C)(=O)=O   barrier 36.3 ± 0.9 kcal/mol, reaction energy -23.1 ± 0.9 kcal/mol
  C#CCCCOS1(C)(=O)OC=NO1   barrier 37.1 ± 0.9 kcal/mol, reaction energy 5.4 ± 0.9 kcal/mol


Reactions of C=[O+][O-].CC(OS(C)(=O)=O)c1ccc([N+](=O)[O-])cc1
  CC(OS1(C)(=O)OCOO1)c1ccc([N+](=O)[O-])cc1   barrier 11.2 ± 1.4 kcal/mol, reaction energy -5.7 ± 1.3 kcal/mol


Reactions of CSCC#CCF
  C=C=CCF.C=S   barrier 43.4 ± 0.5 kcal/mol, reaction energy 24.7 ± 0.5 kcal/mol
  C=C=C(CF)SC   barrier 58.3 ± 0.5 kcal/mol, reaction energy -2.1 ± 0.5 kcal/mol
  C=C=C(F)CSC   barrier 68.9 ± 0.5 kcal/mol, reaction energy 0.4 ± 0.5 kcal/mol
  C=C=C=CSC.F   barrier 72.3 ± 0.5 kcal/mol, reaction energy 12.9 ± 0.5 kcal/mol
  CSCC1=C(F)C1   barrier 82.0 ± 2.1 kcal/mol, reaction energy 21.3 ± 0.5 kcal/mol
  CSC=C=C=CF.[H][H]   barrier 86.2 ± 0.5 kcal/mol, reaction energy 40.2 ± 0.5 kcal/mol


Reactions of CCOC(=S)CN
  C=C.NCC(=O)S   barrier 47.5 ± 0.5 kcal/mol, reaction energy 16.6 ± 0.5 kcal/mol
  CCOC1(S)CN1   barrier 58.3 ± 0.5 kcal/mol, reaction energy 27.1 ± 0.5 kcal/mol
  CCO/C(S)=C\N   barrier 63.4 ± 0.5 kcal/mol, reaction energy 12.2 ± 0.5 kcal/mol
  CCNCC(O)=S   barrier 63.9 ± 0.5 kcal/mol, reaction energy -2.4 ± 0.5 kcal/mol
  CC=O.NCC=S   barrier 70.5 ± 0.5 kcal/mol, reaction energy 23.9 ± 0.5 kcal/mol
  CCO.S=C1CN1   barrier 74.8 ± 0.5 kcal/mol, reaction energy 46.6 ± 0.5 kcal/mol
  NCC1(S)CCO1   barrier 85.5 ± 0.5 kcal/mol, reaction energy 18.1 ± 0.5 kcal/mol


Reactions of C=C[C@H](F)[C@@H](ON)[C@@H](N)N=C
  C=N[C@H](N)[C@@H]1ON[C@H](C)[C@@H]1F   barrier 56.9 ± 0.8 kcal/mol, reaction energy -17.8 ± 0.8 kcal/mol
  C=CC(F)CON.C=NC=N   barrier 81.4 ± 2.1 kcal/mol, reaction energy 19.9 ± 0.8 kcal/mol